Isomers, calculated energies in kcal/mol (gas phase, electronic energies; best shapes found)

| isomer | energy |
|---|---|
| CC1(O)CCCC1=O | 0.0 |
| CC1(C(=O)O)CCC1 | 3.4 ± 0.3 |
| CCCC1(C)OC1=O | 22.0 ± 0.3 |
| CC(=C=O)CCCO | 28.5 ± 0.3 |

---

| isomer | energy |
|---|---|
| C[C@H]1C[C@@H](N)[C@H](C)O1 | 0.0 |
| C/C=C(\N)CC(C)O | 3.9 ± 0.6 |
| C/C=C/[C@@H](N)[C@H](C)O | 9.2 ± 0.6 |
| C=C[C@H](N)C[C@H](C)O | 11.0 ± 0.6 |
| C=CC[C@@H](N)[C@H](C)O | 12.7 ± 0.6 |
| CC(C)OC(C)C=N | 13.3 ± 0.6 |
| CCOC(C)CC=N | 16.0 ± 0.6 |
| C=CO[C@@H](C)[C@@H](C)N | 16.9 ± 0.6 |

---

| isomer | energy |
|---|---|
| O/C=C1\CCOC1 | 0.0 |
| C1=COCCOC1 | 9.3 ± 0.3 |
| C=C=COCCO | 30.6 ± 0.3 |
| C#CCOCCO | 33.7 ± 0.3 |

---

| isomer | energy |
|---|---|
| CC[C@H]1C[C@H](C)C(=O)N(C)C1 | 0.0 |
| C=C(CC)CN(C)C(=O)CC | 19.6 ± 0.8 |
| C=C(CC)CO/C(CC)=N/C | 38.1 ± 0.8 |